Computed reactions, easiest found (electronic energies, gas phase; reactants and products apart; closed-shell steps only; machine-learned potential)

reaction, barrier, reaction energy (kcal/mol)
CCN1C[C@@H]([SiH3])[C@@H]1C(C)C>>C=C[SiH3].CC/N=C\C(C)C,57.2 ± 0.7,17.0 ± 0.7
CCN1C[C@@H]([SiH3])[C@@H]1C(C)C>>C/C=N/CC([SiH3])CC(C)C,61.6 ± 2.1,-9.5 ± 0.7
CCN1C[C@@H]([SiH3])[C@@H]1C(C)C>>C=NCC.CC(C)/C=C/[SiH3],63.4 ± 2.1,15.3 ± 0.7
C/C=C(/C#N)C(C)N>>C=C[C-](C#N)C(C)[NH3+],44.9 ± 0.6,43.6 ± 0.6
C/C=C(/C#N)C(C)N>>CC=C=C=N.CC=N,65.1 ± 0.6,59.5 ± 0.6
C/C=C(/C#N)C(C)N>>C=C/C(C#N)=C\C.N,75.1 ± 0.6,14.3 ± 0.6
C/C=C(/C#N)C(C)N>>C=C/C(C#N)=C/C.N,75.8 ± 2.1,12.7 ± 0.6
C/C=C(/C#N)C(C)N>>C/C=C1/C(=N)NC1C,91.5 ± 0.6,15.5 ± 0.6
C/C=C(/C#N)C(C)N>>C/C=C1/[C]NCC1N,92.3 ± 0.6,38.4 ± 0.6
C/C=C(/C#N)C(C)N>>C=CC(=C=N)C(C)N,96.4 ± 0.6,27.3 ± 0.6
C=C=C(O)OC(=O)F>>C=C=C=O.O=C(O)F,21.1 ± 0.6,6.1 ± 0.6
C=C=C(O)OC(=O)F>>C=C(C(=O)O)C(=O)F,35.1 ± 0.6,-42.3 ± 0.6
C=C=C(O)OC(=O)F>>O=C(F)OCC#CO,40.8 ± 0.6,6.5 ± 0.6
O=CC(=O)C=O.OC#CPO>>O=CC(O)(C=O)C(O)=C=PO,5.1 ± 0.8,-40.8 ± 0.8
O=CC(=O)C=O.OC#CPO>>O=CC(=O)C(O)C(O)=C=PO,10.2 ± 0.8,-38.6 ± 0.8
O=CC(=O)C=O.OC#CPO>>O=C=CPO.O=CC(=O)C=O,29.2 ± 0.8,-33.0 ± 0.8
CC/C(N)=C(/C)OC>>CCC(C)(N)C(C)=O,72.6 ± 2.1,-24.1 ± 0.6
CC/C(N)=C(/C)OC>>C=C=C(N)CC.CO,77.0 ± 0.6,30.1 ± 0.6
CC/C(N)=C(/C)OC>>C/C=C(\[NH3+])[C-](C)OC,80.4 ± 0.6,62.7 ± 0.6
CC[C@@H](F)[C@@](C)(P)C(=O)O>>CC[C@@H](F)[C@@]1(C)PC1(O)O,61.5 ± 0.7,24.4 ± 0.7
CC[C@@H](F)[C@@](C)(P)C(=O)O>>C/C=C\C(C)(P)C(=O)O.F,68.7 ± 0.7,15.9 ± 0.7
CC[C@@H](F)[C@@](C)(P)C(=O)O>>CC[C@@H](F)[C@@H](C)P.O=C=O,76.8 ± 0.7,-6.0 ± 0.7
CC[C@@H](F)[C@@](C)(P)C(=O)O>>CC[C@@H](F)[C@H](C)PO[C]O,94.0 ± 0.7,40.2 ± 0.7